Reactions found by calculation (gas phase, no zero-point energy; products apart; closed-shell steps only; from a machine-learned potential)

CC=[C:1]=[C:2](CC)C(C)(C)[NH2:3]>>C/C=[CH:1]/[C:2]1(CC)C(C)(C)[NH:3]1
broken N3–H4; formed C1–H4, C2–N3
barrier 2.56 ± 0.09 eV; ΔE = -0.12 ± 0.03 eV

CC(C)(N)[C:2](=C=[CH:1]C)[CH2:3][CH3:4]>>CC(C)(N)[C:2]#C[CH2:1]C.[CH2:3]=[CH2:4]
broken C2–C3, C4–H5; formed C1–H5
barrier 2.57 ± 0.03 eV; ΔE = 1.13 ± 0.03 eV